Isomers, calculated energies in kJ/mol (gas phase, no zero-point energy; best shapes found)

CC(=O)N[C@@](C)(F)[C@H](C)O < C[C@]1(O)C[C@H](O)[C@](C)(F)N1 < C/C(O)=N\[C@@](C)(F)[C@H](C)O < C=C(O)N[C@@](C)(F)[C@H](C)O
0, 34 ± 3, 50 ± 3, 117 ± 3

---

[SiH3]C1CC=C=N[SiH2]C1 < N#C/C=C/C([SiH3])C[SiH3] < N#CC[C@@H]1[SiH2][C@H]1C[SiH3] < N#CC[C@@H]1[SiH2][C@@H]1C[SiH3] < N=C=C/C=C(\[SiH3])C[SiH3] < N=C=C[C@@H]1[SiH2][C@H]1C[SiH3] < N=C=C=CC([SiH3])C[SiH3]
0, 15 ± 2, 54 ± 2, 58 ± 2, 105 ± 2, 165 ± 2, 173 ± 2

---

C/C(=N/O)C(F)Cl < C[C@@H](N=O)[C@H](F)Cl < C[C@@H](N=O)[C@@H](F)Cl
0, 68 ± 2, 72 ± 2

---

N[SiH](O)CBr < N[SiH2]OCBr < C[SiH](Br)ON < NO[SiH2]CBr < ON[SiH2]CBr
0, 91 ± 1, 144 ± 2, 317 ± 1, 369 ± 1

---

CC1=C(F)C(=N)CC1C < CC1=C(F)C(N)=CC1C < CC1=C(C)C(F)=C(N)C1 < CC1=CC(N)C(F)=C1C
0, 19 ± 3, 20 ± 3, 43 ± 3

---

CS(=O)(=O)[C@@H]1C=CCC[C@H]1Cl < CS(=O)(O)=C1C=CCCC1Cl < C=S(=O)(O)C1C=CCCC1Cl
0, 162 ± 3, 191 ± 3

---

C=N/C(O)=C/C(N)=O < C=NC(=O)/C=C(/N)O < NC(=O)C1CN=C1O < C=NC(=O)CC(=N)O < C=NC(=O)/C=C(\[NH3+])[O-]
0, 16 ± 2, 39 ± 2, 52 ± 2, 87 ± 2

---

CC1=CC=C=NC=C1 < CC1=CC2N=C2C=C1 < CC12C=CN=C1C=C2 < CC1=CC=C2N=CC12 < CC1=CC=NC2=CC12
0, 18 ± 2, 34 ± 2, 44 ± 2, 65 ± 2

---

C/C(N=C=S)=C(\N)CO < C/C(=N/C=S)C(=N)CO < C/C(=N/C=S)C1(N)CO1
0, 78 ± 3, 122 ± 3

---

C=C1CCC(Cl)CC1=O < C=C1CCC(=C)C1(O)Cl < C=C1CC[C@@]2(Cl)C[C@@]12O < C=CCCC1(Cl)CC1=O < OC1=C2CCC(Cl)(C1)C2
0, 72 ± 3, 99 ± 3, 204 ± 3, 298 ± 9